Isomers by computed energy, eV (gas phase, no zero-point energy; best shapes found)

C=NS(C)(=O)=O  0.00
CS(=O)(=O)C=N  0.11 ± 0.02
CNC1OS1=O  0.62 ± 0.02
C=S(=O)(O)C=N  2.05 ± 0.02

---

C=CC1(Cl)[CH-][N+](=N)CO1  0.00
C=C=C1OCN(N)C1Cl  0.19 ± 0.03
C#C/C(=C\Cl)OCNN  0.91 ± 0.03
C=C=C1O[CH-]N([NH3+])C1Cl  3.24 ± 0.03

---

CC#CC(=N)C(C)=C=O  0.00
CC#COC(C)=C=C=N  2.11 ± 0.03
CC1=C2OC2(C)C#CN1  4.12 ± 0.03

---

C=C/C(C)=P/C(C)N  0.00
CC1=C(C)P1C(C)N  0.32 ± 0.02
C=C=C(C)PC(C)N  0.51 ± 0.02

---

N#CC(O)(CP)SBr  0.00
N#CC(O)(P)CSBr  0.11 ± 0.02
OC1(SBr)[C]NPC1  0.87 ± 0.02

---

C=C[C-](C=C)O[SiH3]  0.00
C=C/C(=C\C)O[SiH2-]  0.03 ± 0.02
[SiH3]OC1=CCC[CH-]1  0.20 ± 0.02
C=[C-]C(O)([SiH3])C=C  2.18 ± 0.02

---

N#CC=N  0.00
[C-]#[N+]C=N  0.77 ± 0.01
N=C=C=N  1.77 ± 0.01

---

CSCO[SiH](Br)CO  0.00
OCSC[SiH](Br)CO  1.04 ± 0.02
OC[SiH](Br)CCSO  1.26 ± 0.02
OCS[SiH](CO)CBr  1.54 ± 0.02

---

O=CC(=S)C(=O)F  0.00
O=COC(F)=C=S  1.14 ± 0.02
O=COSC#CF  2.42 ± 0.02

---

N=C=C(C#CC(=S)Br)C(F)=S  0.00
N=C1C2=C=C(Br)SSC(F)=C12  1.64 ± 0.03
N=C1C(C(F)=S)=C1C1=C(Br)S1  1.99 ± 0.03